Easiest reactions found, calculated (gas phase, no zero-point energy; relative to separate molecules; products apart, ions in contact; closed-shell steps only; machine-learned potential)

**CC(=O)N1SS1.NC1CBCS1**

| product | barrier (kcal/mol) | reaction energy (kcal/mol) | kind |
|---|---|---|---|
| C[C@@H](OB1CS[C@@H](N)C1)N1SS1 | 11 ± 1 | -46 ± 1 | addition |

**C/C(Br)=N\CC1CN1**

| product | barrier (kcal/mol) | reaction energy (kcal/mol) | kind |
|---|---|---|---|
| C1=NC1.C=NC(C)Br | 60 ± 1 | 34 ± 1 |  |
| C/C(Br)=N\C=C\CN | 61 ± 1 | -13 ± 1 |  |
| C1CN1.C=NC(=C)Br | 81 ± 1 | 34 ± 1 |  |
| C[C@@]1(Br)NC[C@@H]2CN21 | 88 ± 1 | -12 ± 1 |  |

**C[C@@H]1C[C@@H](O)N=CN1C#CN**

| product | barrier (kcal/mol) | reaction energy (kcal/mol) | kind |
|---|---|---|---|
| CC(CC=O)N(C#CN)C=N | 44 ± 1 | 9 ± 1 |  |
| C=CC.NC#C/N=C/N=C\O | 53 ± 1 | 29 ± 1 | retro-[4+2] cycloaddition |
| C=CCC(O)/N=C\N=C=CN | 55 ± 1 | 18 ± 1 |  |
| C[C@@H]1C[C@@H](O)N=CN1[C]C=N | 73 ± 1 | 14 ± 1 | [1,2] hydrogen shift |
| C/C=C\C(O)N/C=N/C#CN | 85 ± 1 | 15 ± 1 |  |

**C=C1OC1C(=C)C(=O)P**

| product | barrier (kcal/mol) | reaction energy (kcal/mol) | kind |
|---|---|---|---|
| C=C(C(=O)P)C1CC1=O | 24 ± 2 | -9 ± 1 | [1,3] shift of a group |
| C=C1OC1C(=C)C(O)=P | 46 ± 1 | 4 ± 1 | [1,3] hydrogen shift |
| C=C1O[C@@H]1[C@@H]1CPC1=O | 63 ± 2 | -6 ± 1 |  |
| C=C1O[C@@H]1C(=C)[C@@H]1OP1 | 67 ± 2 | 7 ± 1 |  |
| C#CC(O)C(=C)C(=O)P | 77 ± 1 | -2 ± 1 |  |

**NC(O)N(O)C=O**

| product | barrier (kcal/mol) | reaction energy (kcal/mol) | kind |
|---|---|---|---|
| N.O=CN(O)C=O | 38 ± 1 | 5 ± 1 | loss of ammonia |
| N=CN(O)C=O.O | 55 ± 1 | 15 ± 1 | loss of water |
| O=CN[O-].[NH2+]=CO | 86 ± 2 | 60 ± 2 |  |

**O=C1C=C1CS.S=CC1=CNC1**

| product | barrier (kcal/mol) | reaction energy (kcal/mol) | kind |
|---|---|---|---|
| OC1=CC1(CS)S/C=C1/C=NC1 | 21 ± 1 | -6 ± 1 | addition |
| O=C1C[C@@]1(CS)[C@]1(C=S)C=NC1 | 29 ± 1 | -24 ± 1 | addition |